Computed reactions, easiest found (gas phase, electronic energies; products apart; ±0.6 kcal/mol)

reaction, barrier, reaction energy (kcal/mol)
C=C(CS)C(C)CCl>>C[C@@H](CCl)[C@@]1(C)CS1,52.6,-5.9
C=C(CS)C(C)CCl>>C=C(C)C(=C)CS.Cl,56.7,14.7
C=C(CS)C(C)CCl>>C=C(CS)C(Cl)CC,74.8,-0.6